Easiest reactions found, calculated (electronic energies, gas phase; products apart; from a machine-learned potential)

reaction, barrier, reaction energy (kcal/mol)
C=C(C=O)CN(C)O>>C=C1CN(C)OC1O,40.4 ± 0.6,-3.1 ± 0.6
C=C(C=O)CN(C)O>>C/C(=C\[O-])C[N+](C)=O,42.8 ± 0.6,+23.3 ± 2.1
C=C(C=O)CN(C)O>>C=NCC(=C)C=O.O,58.4 ± 0.6,-21.4 ± 0.6
C=C(C=O)CN(C)O>>C=C(C=O)/C=N/C.O,61.5 ± 0.6,-25.2 ± 0.6
C=C(C=O)CN(C)O>>CN1CC(C=O)CO1,66.9 ± 0.6,-5.4 ± 0.6